Calculated barriers for different R in [R]C(O)C=C (loss of hydrogen) (gas phase, no zero-point energy; products apart; closed-shell steps only; lowest routes found; from a machine-learned potential)

R = silyl: C=CC(O)[SiH3] → C=CC(=O)[SiH3].[H][H]

barrier, reaction energy (kJ/mol)
R = dimethylphosphino, 383 ± 2, 90 ± 2
R = silyl, 384 ± 2, 99 ± 2
R = dimethylamino, 303 ± 2, 32 ± 2
R = amino, 336 ± 2, 27 ± 1
R = methoxy, 345 ± 1, 25 ± 1
R = chloromethyl, 391 ± 2, 99 ± 2